Loss of hydrogen chloride, calculated (gas phase, electronic energies; products apart; closed-shell steps only; machine-learned potential, ±0.6 kcal/mol)

barrier, reaction energy in kcal/mol
- COC1=NC=CNC1Cl → COc1cnccn1.Cl: 13.4, -2.2
- C=C(OCCC)C(N)Cl → C=C(C=N)OCCC.Cl: 24.5, 14.3
- C[C@H]1SCC2=C1[C@H](N)[C@H](Cl)N2 → C[C@H]1SCC2=C1[C@H](N)C=N2.Cl: 25.7, 18.1
- N#CC1(Cl)COCN1 → Cl.N#CC1=COCN1: 35.7, 10.4
- CO[Si](O)(O)C(C)(C)Cl → C=C(C)[Si](O)(O)OC.Cl: 46.2, 20.0
- C[C@@H](C[Si](C)(C)C)[C@H](C)Cl → C/C=C(/C)C[Si](C)(C)C.Cl: 52.1, 16.0
- C[C@@H](C[Si](C)(C)C)[C@H](C)Cl → C=CC(C)C[Si](C)(C)C.Cl: 54.1, 21.1
- CCC[C@]1(CC)C[C@H](C)[C@H]1Cl → CCCC1(CC)C=C(C)C1.Cl: 59.4, 23.1
- O=C(Br)C(Cl)CO → Cl.O=C(Br)/C=C/O: 66.5, 7.4
- C/C(Cl)=C1\C=CN1 → C=C=C1C=CN1.Cl: 72.3, 34.7